Calculated reaction energies (gas phase, no zero-point energy; products apart, ions in contact; closed-shell steps only; from a machine-learned potential)

**N[C@@H]1CC(=S)[C@@]1(Cl)CF**

| product | reaction energy (kJ/mol) |
|---|---|
| C=C(S)C(Cl)(C=N)CF | 1 ± 3 |
| C=C=S.N/C=C(\Cl)CF | 83 ± 3 |
| [NH3+][C@@H]1C=C([S-])[C@@]1(Cl)CF | 109 ± 3 |
| N[C@@H]1C=C(S)[C@@]1(Cl)CF | 13 ± 3 |

**N#C/C=C\C=N\Br**

| product | reaction energy (kJ/mol) |
|---|---|
| N#CC1C=CN1Br | 107 ± 2 |
| [Br-].c1cccn[n+]#1 | 240 ± 9 |

**CP[C@@H](C)C[C@H](C)C(C)(C)O**

| product | reaction energy (kJ/mol) |
|---|---|
| CPC(C)CC(C)=C(C)C.O | 54 ± 3 |
| C.CP[C@@H](C)C[C@H](C)C(C)=O | 30 ± 3 |
| C.C/P=C\CC(C)C(C)(C)O | 78 ± 3 |
| C.CPC(C)C/C(C)=C(/C)O | 73 ± 3 |
| CC(C)PCC(C)C(C)(C)O | 0 ± 3 |